Calculated barriers (electronic energies, gas phase)

From CO[C@H]([SiH3])[C@@](C)(N)C(=O)N=S

| product | barrier (kcal/mol) |
|---|---|
| COC([SiH3])C(C)=[NH2+].O=C=N[S-] | 14.8 ± 2.1 |


From OC1COC=C1C=C=S

| product | barrier (kcal/mol) |
|---|---|
| O[C@H]1CO[C@@H]2C(=S)C=C21 | 36.6 ± 0.6 |
| OC1=C(/C=C/[S-])C=[O+]C1 | 47.8 ± 0.6 |
| O=C[C@]1(C=C=S)C[C@@H]1O | 57.3 ± 2.1 |
| O.S=C=Cc1ccoc1 | 60.4 ± 0.7 |
| C/C(O)=C(\C=O)C=C=S | 64.4 ± 0.6 |
| S=C1CC2=COCC2O1 | 68.3 ± 0.7 |
| CO/C=C(\C=O)C=C=S | 70.2 ± 0.6 |
| S=C1C=C2COCC2O1 | 80.8 ± 0.6 |
| OC1C=[O+]C=C1/C=C/[S-] | 92.9 ± 2.1 |


From C[C@H]1C2=C1[C@](Br)(CCl)CC2

| product | barrier (kcal/mol) |
|---|---|
| Br.CC1C2=C1/C(=C/Cl)CC2 | 39.7 ± 0.7 |
| C[C@@H]1C2=C(CCl)CC[C@@]21Br | 39.8 ± 0.7 |
| Br.CC1=C2CCC(CCl)=C12 | 42.0 ± 0.8 |